[R]c1ccncn1 ([1,2] hydrogen shift): computed barriers against R (electronic energies, gas phase; closed-shell steps only; lowest routes found; from a machine-learned potential, ±3 kJ/mol)

R = formyl: O=Cc1ccncn1 → [O-]/C=C1\C=CN=C=[NH+]1

barrier, kJ/mol
C[Si](C)(C)c1ccncn1 → C[Si](C)(C)c1ccn[c-][nH+]1: 383
CC(C)(C)c1ccncn1 → CC(C)(C)c1ccn[c-][nH+]1: 385
COC(=O)c1ccncn1 → CO/C([O-])=C1\C=CN=C=[NH+]1: 391
ClCc1ccncn1 → ClCc1ccn[c-][nH+]1: 392
OB(O)c1ccncn1 → O[B-](O)=C1C=CN=C=[NH+]1: 394
CC(=O)c1ccncn1 → C/C([O-])=C1/C=CN=C=[NH+]1: 395
Clc1ccncn1 → Clc1ccn[c-][nH+]1: 395
O=Cc1ccncn1 → [O-]/C=C1\C=CN=C=[NH+]1: 396